Easiest reactions found, calculated (gas phase, electronic energies; products apart; closed-shell steps only; from a machine-learned potential)

reaction, reaction energy, barrier (kJ/mol)
C#CC[C@H]1[C@H](C)[C@H]1O >> C=C1C[C@H]2[C@H](C)[C@H]2O1  -109 ± 1  256 ± 1
C#CC[C@H]1[C@H](C)[C@H]1O >> C#CCC(C=O)CC  -68 ± 1  295 ± 1
C#CC[C@H]1[C@H](C)[C@H]1O >> C#CCCC(C)C=O  -75 ± 1  305 ± 2
C#CC[C@H]1[C@H](C)[C@H]1O >> C#CCC1C=C1C.O  142 ± 1  339 ± 1
C#CC[C@H]1[C@H](C)[C@H]1O >> C=C1C[C@@H]2[C@H](O)[C@]12C  -39 ± 1  387 ± 8
CCC(NC)=C(C)C >> C/C=C(/[NH2+]C)[C-](C)C  260 ± 2  300 ± 2
CCC(NC)=C(C)C >> C=C(C)C(CC)NC  13 ± 2  335 ± 2